Isomers by computed energy, kcal/mol (gas phase, electronic energies; best shapes found; machine-learned potential, ±0.8 kcal/mol)

| isomer | energy |
|---|---|
| CC(C)[C@]1(N)C[C@@](C)(Cl)CO1 | 0.0 |
| CC1(C)OC[C@](C)(Cl)C[C@@H]1N | 1.4 |
| CC(C)C(=N)CC(C)(Cl)CO | 9.0 |
| CC(C)=C(N)CC(C)(Cl)CO | 9.7 |